Calculated reaction path (gas phase, electronic energies; machine-learned potential, ±0.7 kcal/mol)

N#Cc1ccc(C(=O)C=O)cc1 → N#Cc1ccc([C]O)cc1.[C-]#[O+] (loss of carbon monoxide)

Start (Å)
O 1.957 -2.027 -2.076
C 0.976 -2.619 -1.709
C -0.115 -2.080 -0.781
O -1.011 -2.865 -0.546
C -0.096 -0.710 -0.202
C -1.154 -0.370 0.649
C -1.210 0.884 1.225
C -0.203 1.814 0.950
C -0.259 3.119 1.545
N -0.307 4.171 2.025
C 0.853 1.484 0.104
C 0.908 0.222 -0.474
H 0.752 -3.653 -2.014
H -1.920 -1.106 0.844
H -2.023 1.155 1.884
H 1.624 2.212 -0.099
H 1.724 -0.036 -1.128

Saddle point (Å), 60.3 kcal/mol above the start
O 2.156 -3.245 -2.722
C 1.194 -3.233 -2.103
C 0.234 -1.833 -0.894
O -0.616 -2.738 -0.732
C 0.015 -0.552 -0.208
C -1.089 -0.324 0.623
C -1.245 0.899 1.247
C -0.294 1.905 1.042
C -0.455 3.175 1.690
N -0.587 4.199 2.213
C 0.809 1.689 0.215
C 0.958 0.457 -0.406
H -0.013 -3.520 -1.450
H -1.812 -1.114 0.768
H -2.092 1.091 1.892
H 1.533 2.476 0.068
H 1.803 0.262 -1.051

Product (Å), 44.0 kcal/mol from the start
O 2.058 -4.495 -3.193
C 1.184 -4.245 -2.528
C 0.472 -1.603 -0.956
O -0.447 -2.513 -0.736
C 0.121 -0.374 -0.203
C -1.012 -0.235 0.609
C -1.251 0.955 1.274
C -0.351 2.018 1.128
C -0.599 3.253 1.817
N -0.802 4.248 2.373
C 0.780 1.892 0.323
C 1.008 0.693 -0.338
H -0.185 -3.299 -1.242
H -1.699 -1.063 0.713
H -2.120 1.078 1.903
H 1.463 2.723 0.222
H 1.876 0.562 -0.970

Bond lengths, start to saddle to product (Å; atoms in order): C2–C3 1.53, 2.08, 3.16; C2–H13 1.10, 1.40, 2.10; O4–H13 2.43, 1.22, 0.97


C=[O+]C.COCC(C)=C=O → C=O.COCC(C)=C=[O+]C (substitution at carbon)

Start (Å)
C -1.173 -0.358 -0.811
C -2.222 -1.326 -0.327
C -0.195 -0.732 -1.586
O 0.726 -1.067 -2.251
C -1.204 1.079 -0.356
O -0.616 1.131 0.927
C -0.869 2.380 1.566
H -2.030 -2.343 -0.657
H -2.243 -1.307 0.762
H -3.197 -1.018 -0.699
H -2.250 1.400 -0.312
H -0.677 1.738 -1.053
H -0.370 2.349 2.528
H -1.940 2.522 1.715
H -0.474 3.208 0.974
C 2.328 -1.790 -1.057
O 1.968 -1.625 0.132
C 2.290 -0.369 0.826
H 2.149 -2.768 -1.480
H 2.976 -1.073 -1.548
H 1.345 0.145 0.984
H 2.747 -0.671 1.760
H 2.976 0.206 0.210

Saddle point (Å), 53.1 kcal/mol above the start
C -1.213 0.089 -0.656
C -2.382 -0.845 -0.511
C -0.038 -0.294 -1.074
O 1.076 -0.588 -1.333
C -1.279 1.519 -0.164
O -0.512 1.580 1.022
C -0.695 2.823 1.694
H -2.132 -1.860 -0.807
H -2.703 -0.852 0.530
H -3.211 -0.499 -1.125
H -2.327 1.761 0.035
H -0.899 2.228 -0.905
H -0.103 2.785 2.601
H -1.745 2.965 1.953
H -0.363 3.655 1.071
C 2.414 -3.234 -1.198
O 2.097 -2.754 -0.129
C 2.209 -0.518 0.588
H 2.461 -4.321 -1.320
H 2.656 -2.604 -2.061
H 1.217 -0.275 0.950
H 2.791 -1.251 1.119
H 2.724 0.197 -0.035

Product (Å), 10.0 kcal/mol from the start
C -0.707 0.261 -0.514
C -1.659 -0.568 -1.326
C 0.529 -0.020 -0.273
O 1.717 -0.159 -0.060
C -1.159 1.561 0.116
O -0.107 2.026 0.913
C -0.387 3.304 1.478
H -1.183 -1.474 -1.682
H -2.520 -0.825 -0.714
H -2.001 0.024 -2.174
H -2.062 1.363 0.705
H -1.410 2.267 -0.683
H 0.466 3.569 2.093
H -1.285 3.259 2.095
H -0.517 4.048 0.692
C 0.860 -3.793 -1.488
O 0.807 -2.728 -0.915
C 2.154 -0.853 1.194
H 1.505 -4.603 -1.129
H 0.264 -3.991 -2.387
H 1.491 -0.525 1.986
H 2.078 -1.912 0.980
H 3.172 -0.519 1.335

Changing bonds at start, saddle and product (Å; atoms numbered as listed): O17–C18 1.47, 2.35, 3.13; O4–C18 3.52, 2.23, 1.50